Loss of hydrogen fluoride: 6 computed examples (gas phase, electronic energies; products apart; closed-shell steps only; machine-learned potential, ±0.6 kcal/mol)

(barrier, reaction energy; kcal/mol)
CCNC(N)(F)CC | CCNC(=N)CC.F | 25.5 | 8.5
C=NC(C)(F)SCC | C=NC(=C)SCC.F | 41.1 | 16.5
CC(C)C1(F)CCO1 | CC(C)=C1CCO1.F | 52.6 | 19.9
C=C=C(F)C(C)C(=O)F | C=C=C(F)C(C)=C=O.F | 62.2 | 27.8
CSC1(F)C=CCC1 | CSC1=CC=CC1.F | 45.3 | 8.5
CCC(F)(C#N)/C=C/Br | C/C=C(C#N)\C=C\Br.F | 61.4 | 4.1